N#CCCF with 10 partners: lowest computed barriers found (gas phase, no zero-point energy; relative to separate molecules; closed-shell steps only; from a machine-learned potential, ±2 kJ/mol)

- hydrogen chloride → N=C(Cl)CCF (barrier 149 kJ/mol, reaction energy -18 kJ/mol)
- methyl vinyl ether → COC(C)N=C=CCF (barrier 171 kJ/mol, reaction energy 16 kJ/mol)
- aniline → N=C1C=CC=CC1C(=N)CCF (barrier 187 kJ/mol, reaction energy 86 kJ/mol)
- hydrogen sulfide → N=C(S)CCF (barrier 204 kJ/mol, reaction energy -26 kJ/mol)
- hydrazine → N=C(CCF)NN (barrier 210 kJ/mol, reaction energy -71 kJ/mol)
- methanol → COC(=N)CCF (barrier 217 kJ/mol, reaction energy -56 kJ/mol)
- hydroxylamine → N=C(CCF)NO (barrier 218 kJ/mol, reaction energy -55 kJ/mol)
- ethanol → CCOC(=N)CCF (barrier 218 kJ/mol, reaction energy -55 kJ/mol)
- phosphine → N=C(P)CCF (barrier 224 kJ/mol, reaction energy -23 kJ/mol)
- ammonia → N=C(N)CCF (barrier 230 kJ/mol, reaction energy -44 kJ/mol)